Computed reactions and their energies (electronic energies, gas phase; products apart; closed-shell steps only; from a machine-learned potential, ±0.7 kcal/mol)

CC(F)=C=C(C)CC1CC1
1. C=CCCC(C)=C=C(C)F; ΔE = -5.6 kcal/mol
2. C=C(C)CC(C)=C=C(C)F; ΔE = -8.8 kcal/mol
3. CC/C=C\C(C)=C=C(C)F; ΔE = -8.1 kcal/mol
4. C.C/C(C#CF)=C\C1CC1; ΔE = 38.4 kcal/mol  (loss of methane)
5. C.C=C(C#CF)CC1CC1; ΔE = 39.3 kcal/mol  (loss of methane)